Lowest calculated barriers found (gas phase, electronic energies; reactants and products apart; closed-shell steps only; from a machine-learned potential, ±0.8 kcal/mol)

CC1=NOSC1.CNN(C)C=O
1. CC1=CSON1.CNN(C)C=O; barrier 43 kcal/mol   energy change 18 kcal/mol

NC12CCN1C2.OP1=CC=1
1. NC12CC[N+]1(C1[CH-]P1O)C2; barrier 17 kcal/mol   energy change 14 kcal/mol  (addition)

C[C@H]1O[C@H](F)SC(=O)O[C@@H]1O
1. C[C@H](C=O)O[C@H](F)SC(=O)O; barrier 44 kcal/mol   energy change 0 kcal/mol
2. C[C@@H](OC(F)=S)[C@@H](O)OC=O; barrier 73 kcal/mol   energy change -5 kcal/mol
3. CCOC(F)SC(=O)OC=O; barrier 89 kcal/mol   energy change 0 kcal/mol